Computed reactions, easiest found (gas phase, no zero-point energy; relative to the pair in contact; products in contact; ±0.5 kcal/mol)

reactant: C=C[O-].CC(C)/C=C\C=O
product: C=COC(/C=C/[O-])C(C)C
reaction energy: -1 kcal/mol
barrier: 14 kcal/mol

reactant: C=C[O-].CC(C)/C=C\C=O
product: C=CC(C)/C=C/[O-].C=CO
reaction energy: 20 kcal/mol
barrier: 62 kcal/mol


reactant: C=C[O-].O=C/C=C\B(O)O
product: C=COC1C=CO[B-]1(O)O
reaction energy: -6 kcal/mol
barrier: 11 kcal/mol


reactant: C=C[O-].O=C/C=C\c1ccccc1
product: O=CCC(/C=C\[O-])c1ccccc1
reaction energy: -25 kcal/mol
barrier: 4 kcal/mol


reactant: C=C[O-].O=C/C=C/F
product: C=CO.[O-]C=C=CF
reaction energy: 8 kcal/mol
barrier: 8 kcal/mol


reactant: C=C[O-].C[Si](C)(C)/C=C/C=O
product: C[Si](C)(C)/C=C/C([O-])CC=O
reaction energy: 5 kcal/mol
barrier: 11 kcal/mol

reactant: C=C[O-].C[Si](C)(C)/C=C/C=O
product: C[Si]1(C)CC[C@H](O)[C@@H]1/C=C/[O-]
reaction energy: -13 kcal/mol
barrier: 58 kcal/mol


reactant: C=C[O-].CC(C)/C=C/C=O
product: C=CO.CC(C)=C/C=C/[O-]
reaction energy: 0 kcal/mol
barrier: 9 kcal/mol

reactant: C=C[O-].CC(C)/C=C/C=O
product: C=COC(/C=C/[O-])C(C)C
reaction energy: 0 kcal/mol
barrier: 11 kcal/mol

reactant: C=C[O-].CC(C)/C=C/C=O
product: C=CO.CC(C)=C/C=C\[O-]
reaction energy: 1 kcal/mol
barrier: 13 kcal/mol